Calculated relative energies of isomers, kcal/mol (gas phase, no zero-point energy; best shapes found; machine-learned potential, ±0.6 kcal/mol)

isomer,energy
CCC(C=O)=C(CC)CC,0.0
C/C=C(\CC)C(C=O)CC,3.9
CC[C@@H]1[C@@H](C)[C@]1(C=O)CC,6.0
C/C=C(CC)/C(=C\O)CC,8.7

isomer,energy
C=CC(O)N=C1SCS1,0.0
C[C@@H]1O[C@H]1N=C1SCS1,8.3
O[C@@H]1C[C@@H]1N=C1SCS1,8.5

isomer,energy
C=C([O-])OC(Br)CO,0.0
CC(=O)OC(Br)C[O-],8.3
CC(=O)O[C-](Br)CO,22.1

isomer,energy
C=C=CC(=N)S,0.0
C=C1N[C@@H]2S[C@H]12,7.0
C=C1C=C(S)N1,8.8
C=C1C=C([S-])[NH2+]1,11.8
CC1=CC(S)=N1,26.0

isomer,energy
FC1=C=NCC=CC1,0.0
C=CC/C=N/C#CF,22.6
FC=C=NCC1C=C1,37.8
C=CC1CN1C#CF,40.6
FC#CN1C[C@@H]2C[C@@H]21,46.3

isomer,energy
CC1(C=N)C=CCCC1,0.0
C=C1CCCC1(C)C=N,3.3
C=C[C@@]1(C)C=N[C@H](C)C1,4.8
C=CCC(C)(C=C)C=N,23.9
C=C[C@@H]1[C@@H](C)[C@@]1(C)C=N,24.1
C=CCN/C=C(/C)C=C,26.3

isomer,energy
C[C@H]1O[C@@H]2CCN(O1)[C@@]2(C)Cl,0.0
C[C@@H](O)ON1CC=C[C@]1(C)Cl,3.5
CC(O)O[NH+]1C=C[CH-]C1(C)Cl,57.2
C[C@@H](O)[OH+]N1C=C[CH-][C@]1(C)Cl,100.8

isomer,energy
C=C=C1NC(=O)S1,0.0
C#CC(=N)C(O)=S,10.6
C#CC(=S)C(=N)O,11.8
C#C[C@@]12N[C@]1(O)S2,66.0

isomer,energy
COC(O)NC(C)C,0.0
CONC(O)C(C)C,31.9
COC(NO)C(C)C,35.8

isomer,energy
CC(N)(N=C=S)PBr,0.0
C/C(=N/C(N)=S)PBr,0.9
CC(Br)(N=C=S)PN,7.0